Easiest reactions found, calculated (electronic energies, gas phase; reactants and products apart; closed-shell steps only; from a machine-learned potential)

Reactions of C=CC(Cl)(CS)NO
* C=C/C(CS)=N/O.Cl, activation energy 26.2 ± 0.6 kcal/mol, reaction energy +2.2 ± 0.6 kcal/mol
* C/C=C(/Cl)CS.N=O, activation energy 56.7 ± 0.6 kcal/mol, reaction energy +30.4 ± 0.6 kcal/mol
* C[C@H]1N(O)[C@@]1(Cl)CS, activation energy 70.1 ± 0.6 kcal/mol, reaction energy +10.5 ± 0.6 kcal/mol
* OC[C@H]1N[C@@]1(Cl)CS, activation energy 74.1 ± 2.1 kcal/mol, reaction energy -20.4 ± 0.6 kcal/mol


Reactions of CC(=N)OC=O.OC1(F)NS1
* CC(=N)OC=O.O=C(F)NS, activation energy 3.5 ± 0.8 kcal/mol, reaction energy -31.7 ± 0.8 kcal/mol


Reactions of CCC1=C(F)COC1(N)O
* CC/C(C(N)=O)=C(\F)CO, activation energy 32.0 ± 0.7 kcal/mol, reaction energy -10.8 ± 0.7 kcal/mol
* CCC1=C(F)COC1=O.N, activation energy 39.2 ± 0.7 kcal/mol, reaction energy -6.2 ± 0.7 kcal/mol
* CCC1=C(F)COC1=N.O, activation energy 44.7 ± 0.7 kcal/mol, reaction energy +4.2 ± 0.7 kcal/mol
* CC/C(C(=N)O)=C(\F)CO, activation energy 49.5 ± 0.7 kcal/mol, reaction energy +3.4 ± 0.7 kcal/mol
* CCc1c(F)coc1N.O, activation energy 52.1 ± 0.7 kcal/mol, reaction energy +9.0 ± 0.7 kcal/mol
* CC/C=C(\F)COC(N)=O, activation energy 64.0 ± 0.7 kcal/mol, reaction energy -14.7 ± 0.7 kcal/mol


Reactions of CNCC(C)=O.SC12C=C1C2
* CN/C=C(/C)O[C@@]12C[C@]1(S)C2, activation energy 43.4 ± 0.8 kcal/mol, reaction energy -28.8 ± 0.8 kcal/mol


Reactions of COCSC(=O)OC
* C=S.COC(=O)OC, activation energy 52.2 ± 0.6 kcal/mol, reaction energy +15.3 ± 0.6 kcal/mol
* COCSC.O=C=O, activation energy 75.3 ± 0.6 kcal/mol, reaction energy -13.6 ± 0.6 kcal/mol
* COC=S.CO[C]O, activation energy 76.4 ± 0.6 kcal/mol, reaction energy +57.4 ± 0.6 kcal/mol
* C=O.COC(=O)SC, activation energy 82.3 ± 2.1 kcal/mol, reaction energy +9.0 ± 0.6 kcal/mol
* C=O.COC(=S)OC, activation energy 88.8 ± 0.6 kcal/mol, reaction energy +29.5 ± 0.6 kcal/mol
* COCSC1(O)CO1, activation energy 91.7 ± 0.6 kcal/mol, reaction energy +35.4 ± 0.6 kcal/mol


Reactions of C1C[C@H]2COC[C@H]2C1
* C[C@H]1CCC[C@H]1C=O, activation energy 88.7 ± 2.0 kcal/mol, reaction energy -0.8 ± 0.3 kcal/mol
* C=C1CCCC1CO, activation energy 96.8 ± 0.4 kcal/mol, reaction energy +8.6 ± 0.3 kcal/mol
* C1C[C@H]2CO[C@@H](C1)C2, activation energy 127.0 ± 0.3 kcal/mol, reaction energy -2.9 ± 0.3 kcal/mol


Reactions of C[C@]12C[C@H]1CCC2=N
* C[C@]12C[C@H]1CC=C2N, activation energy 78.5 ± 0.6 kcal/mol, reaction energy +4.8 ± 0.6 kcal/mol
* C=C1CCCCC1=N, activation energy 81.5 ± 2.1 kcal/mol, reaction energy -6.2 ± 0.6 kcal/mol
* C[C@]12[C@@H]3[C@H]1CC[C@@]32N, activation energy 88.3 ± 0.6 kcal/mol, reaction energy +27.1 ± 0.6 kcal/mol
* CC[C@@H]1C[C@]1(C)C#N, activation energy 95.0 ± 0.6 kcal/mol, reaction energy +0.1 ± 0.6 kcal/mol
* C[C@@H]1C[C@H]1CCC#N, activation energy 98.8 ± 0.6 kcal/mol, reaction energy +2.4 ± 0.6 kcal/mol


Reactions of C/C=C/SSC
* C=S.CCC=S, activation energy 43.7 ± 0.4 kcal/mol, reaction energy +32.1 ± 0.4 kcal/mol


Reactions of CC12C=C1CC=CO2
* CC1=C[C@]12C[C@@H]2C=O, activation energy 29.3 ± 0.4 kcal/mol, reaction energy +12.4 ± 0.3 kcal/mol
* C=C1C=C1C/C=C\O, activation energy 40.2 ± 0.5 kcal/mol, reaction energy +13.2 ± 0.3 kcal/mol
* CC1=C2C[C@H](C=O)[C@@H]12, activation energy 54.7 ± 0.3 kcal/mol, reaction energy +35.7 ± 0.3 kcal/mol


Reactions of B1C2=C1SC2.CCC(O)N=O
* B=C1SC/C1=[N+](\[O-])C(O)CC, activation energy 14.4 ± 0.8 kcal/mol, reaction energy -32.8 ± 0.8 kcal/mol
* CC/C(O)=N/OC1=[BH-]C=[S+]C1, activation energy 29.7 ± 0.8 kcal/mol, reaction energy -80.9 ± 0.8 kcal/mol
* CCC(N=O)OC1=[BH-]C=[S+]C1, activation energy 63.9 ± 0.8 kcal/mol, reaction energy -55.2 ± 0.8 kcal/mol


Reactions of FC(Cl)C(=S)S.OC1CCOP1
* O[C@H]1CCOP1S[C@H](S)[C@H](F)Cl, activation energy 13.7 ± 0.9 kcal/mol, reaction energy -35.9 ± 0.8 kcal/mol
* F[C@H](Cl)C(S)(S)O[C@H]1CCOP1, activation energy 32.6 ± 0.9 kcal/mol, reaction energy -10.4 ± 0.8 kcal/mol
* F[C@H](Cl)C(=S)O[C@H]1CCOP1.S, activation energy 47.6 ± 0.9 kcal/mol, reaction energy -0.3 ± 0.8 kcal/mol
* F[C@H](Cl)[C@@H](S)SO[C@H]1CCOP1, activation energy 54.2 ± 0.8 kcal/mol, reaction energy -0.9 ± 0.8 kcal/mol


Reactions of C=N/C(P)=C/O.S=C(Cl)C1CS1
* C=NC(=P)[C@H](O)[C@@](S)(Cl)[C@H]1CS1, activation energy 18.6 ± 0.9 kcal/mol, reaction energy -17.5 ± 0.8 kcal/mol
* C=N[C@](P)(C=O)S[C@H](Cl)[C@H]1CS1, activation energy 22.0 ± 0.8 kcal/mol, reaction energy -18.9 ± 0.8 kcal/mol
* C=N/C(=C/O)PS[C@H](Cl)[C@@H]1CS1, activation energy 64.0 ± 2.2 kcal/mol, reaction energy -31.8 ± 0.8 kcal/mol